Calculated reactions (electronic energies, gas phase; relative to separate molecules; closed-shell steps only; machine-learned potential, ±0.8 kcal/mol)

C1NO[PH:3]1.O[C:1]1=[N:2]SCN1>>O[CH:1]1NCS[N:2]1[P:3]1CNO1
broken P3–H4; formed C1–H4, N2–P3
barrier 41.2 kcal/mol, energy change -21.6 kcal/mol

C1NO[PH:3]1.O[C:1]1=NSC[NH:2]1>>O/[CH:1]=N/SC[NH:2][P:3]1CNO1
broken C1–N2, P3–H4; formed C1–H4, N2–P3
barrier 48.1 kcal/mol, energy change -21.9 kcal/mol

C=C[C:4](OC)=[CH2:3].CC(=O)[N:1]=[N+]=[N-:2]>>C=C[C:4]1(OC)[N:1](C(C)=O)N=[N:2][CH2:3]1
formed N1–C4, N2–C3
barrier 22.2 kcal/mol, energy change -21.6 kcal/mol

C=C(OC)[CH:3]=[CH2:4].CC(=O)[N:1]=[N+]=[N-:2]>>C=C(OC)[CH:3]1[N:2]=N[N:1](C(C)=O)[CH2:4]1
formed N1–C4, N2–C3
barrier 24.0 kcal/mol, energy change -26.1 kcal/mol

C=C[C:4](OC)=[CH2:3].CC(=O)[N:1]=[N+]=[N-:2]>>C=C[C:4]1(OC)[N:2]=N[N:1](C(C)=O)[CH2:3]1
formed N1–C3, N2–C4
barrier 30.1 kcal/mol, energy change -21.7 kcal/mol